Loss of acetylene, calculated barrier and reaction energy (gas phase, no zero-point energy; products apart; closed-shell steps only)

(barrier, reaction energy; kJ/mol)
C=CC(C)(COC)C(=C)N → C#C.COC/C(C)=C(\C)N: 277 ± 3, +154 ± 3
C=CC(C)(Br)C(=C)O → C#C.C/C(O)=C(\C)Br: 289 ± 2, +149 ± 2
C=CCC(=O)C=O → C#C.C=C(O)C=O: 291 ± 1, +162 ± 1
C=CC(C)(CCC)C(=C)Br → C#C.CCC/C(C)=C(/C)Br: 292 ± 3, +144 ± 3
C=CCC(Br)=C=O → C#C.C=C(Br)C=O: 310 ± 2, +139 ± 2
C=CCC(=C=O)NC(C)=O → C#C.C=C(C=O)NC(C)=O: 319 ± 3, +114 ± 3
C=CCC(C)=C=O → C#C.C=C(C)C=O: 325 ± 1, +140 ± 1
C=COC(C)(C)OC → C#C.COC(C)(C)O: 345 ± 1, +131 ± 1
C=CCC(=C=O)P(C)C → C#C.C=C(C=O)P(C)C: 345 ± 3, +171 ± 3
C=CC(=O)/C(Cl)=C\N → C#C.NCC(Cl)=C=O: 392 ± 2, +264 ± 2